Easiest reactions found, calculated (electronic energies, gas phase; reactants and products apart; closed-shell steps only; machine-learned potential)

reactant: CP1ONC1(C)C#N
product: CC(=N)C#N.CP=O
barrier: 128 ± 9 kJ/mol
reaction energy: -112 ± 2 kJ/mol

reactant: CP1ONC1(C)C#N
product: C/C(C#N)=[NH+]/P(C)[O-]
barrier: 145 ± 9 kJ/mol
reaction energy: -141 ± 2 kJ/mol

reactant: CP1ONC1(C)C#N
product: C/C(C#N)=[P+](/C)O[NH-]
barrier: 183 ± 9 kJ/mol
reaction energy: 166 ± 9 kJ/mol

reactant: CP1ONC1(C)C#N
product: CP1[NH+]([O-])C1(C)C#N
barrier: 184 ± 9 kJ/mol
reaction energy: 108 ± 2 kJ/mol

reactant: CP1ONC1(C)C#N
product: C=PONC(C)=C=N
barrier: 206 ± 2 kJ/mol
reaction energy: 129 ± 2 kJ/mol

reactant: CP1ONC1(C)C#N
product: CC1=NOP1C.[C-]#[NH+]
barrier: 241 ± 2 kJ/mol
reaction energy: 119 ± 2 kJ/mol

reactant: CCCN(C)/C(C)=N\C
product: C=N/C(C)=N/C.CCC
barrier: 299 ± 3 kJ/mol
reaction energy: 64 ± 3 kJ/mol

reactant: CCP[C@@H]1CCC(F)=N[C@H]1O
product: CCPC(C=O)CCC(=N)F
barrier: 204 ± 3 kJ/mol
reaction energy: 36 ± 3 kJ/mol

reactant: CCP[C@@H]1CCC(F)=N[C@H]1O
product: CCP/C(=C\O)CCC(=N)F
barrier: 357 ± 3 kJ/mol
reaction energy: 74 ± 3 kJ/mol

reactant: CCP[C@@H]1CCC(F)=N[C@H]1O
product: CCPCCC/C(F)=N\C=O
barrier: 369 ± 3 kJ/mol
reaction energy: 40 ± 3 kJ/mol

reactant: C=C=C1CCO1.C=NC(O)=S
product: OC1=NC/C(=C2/CCO2)CS1
barrier: 36 ± 3 kJ/mol
reaction energy: -245 ± 3 kJ/mol

reactant: C=C=C1CCO1.C=NC(O)=S
product: OC1=NCC/C(=C2\CCO2)S1
barrier: 53 ± 3 kJ/mol
reaction energy: -249 ± 3 kJ/mol

reactant: C=C=C1CCO1.C=NC(O)=S
product: O/C(S)=N/CC=C=C1CCO1
barrier: 94 ± 3 kJ/mol
reaction energy: -91 ± 3 kJ/mol

reactant: C=C=C1CCO1.C=NC(O)=S
product: C=NC(=O)SC/C=C1\CCO1
barrier: 96 ± 3 kJ/mol
reaction energy: -193 ± 3 kJ/mol

reactant: C=C=C1CCO1.C=NC(O)=S
product: C#C[C@@]1([C@@](O)(S)N=C)CCO1
barrier: 145 ± 3 kJ/mol
reaction energy: -39 ± 3 kJ/mol

reactant: Br/C=C1/COCO1
product: C=O.O=C1CC1Br
barrier: 244 ± 2 kJ/mol
reaction energy: 158 ± 2 kJ/mol

reactant: Br/C=C1/COCO1
product: C/C(=C/Br)OC=O
barrier: 296 ± 9 kJ/mol
reaction energy: -68 ± 2 kJ/mol

reactant: Br/C=C1/COCO1
product: C=C1OCOC1Br
barrier: 302 ± 9 kJ/mol
reaction energy: -22 ± 2 kJ/mol

reactant: Br/C=C1/COCO1
product: C=C(CBr)OC=O
barrier: 304 ± 9 kJ/mol
reaction energy: -67 ± 2 kJ/mol

reactant: CC(/C=C\O)CCl
product: C/C=C/C=O.CCl
barrier: 259 ± 2 kJ/mol
reaction energy: 53 ± 2 kJ/mol

reactant: CC(/C=C\O)CCl
product: CC(CCl)CC=O
barrier: 271 ± 2 kJ/mol
reaction energy: -38 ± 2 kJ/mol

reactant: CC(/C=C\O)CCl
product: C.O=C/C=C/CCl
barrier: 281 ± 2 kJ/mol
reaction energy: 49 ± 2 kJ/mol

reactant: CC(/C=C\O)CCl
product: C/C=C\C=O.CCl
barrier: 295 ± 2 kJ/mol
reaction energy: 64 ± 2 kJ/mol

reactant: CP/C(=C/N)SC
product: C.CPC(=S)C=N
barrier: 276 ± 2 kJ/mol
reaction energy: 86 ± 2 kJ/mol

reactant: CP/C(=C/N)SC
product: CP=C=CN.CS
barrier: 281 ± 2 kJ/mol
reaction energy: 159 ± 2 kJ/mol

reactant: CC(O)=C=C(F)CF
product: CC(=O)C#CCF.F
barrier: 141 ± 2 kJ/mol
reaction energy: 12 ± 2 kJ/mol

reactant: CC(O)=C=C(F)CF
product: CC(=O)/C=C(/F)CF
barrier: 170 ± 2 kJ/mol
reaction energy: -107 ± 2 kJ/mol

reactant: CC(O)=C=C(F)CF
product: C=C(O)C#CCF.F
barrier: 227 ± 2 kJ/mol
reaction energy: 54 ± 2 kJ/mol

reactant: CC(O)=C=C(F)CF
product: CC#CC(O)(F)CF
barrier: 286 ± 2 kJ/mol
reaction energy: -26 ± 2 kJ/mol

reactant: CC(O)=C=C(F)CF
product: CC(O)=C=C=CF.F
barrier: 298 ± 3 kJ/mol
reaction energy: 82 ± 2 kJ/mol

reactant: CC(O)=C=C(F)CF
product: CC#C/C(F)=C\F.O
barrier: 319 ± 2 kJ/mol
reaction energy: 68 ± 2 kJ/mol

reactant: CC(O)=C=C(F)CF
product: C.O=C=C=C(F)CF
barrier: 385 ± 2 kJ/mol
reaction energy: 39 ± 2 kJ/mol

reactant: C/N=N/C(F)=S.FCC#CN=S
product: CN1N=C(F)S/S1=N/C#CCF
barrier: 11 ± 9 kJ/mol
reaction energy: -125 ± 9 kJ/mol

reactant: C/N=N/C(F)=S.FCC#CN=S
product: C/[N+](=C(/C#N)CF)N([S-])C(F)=S
barrier: 14 ± 9 kJ/mol
reaction energy: -189 ± 9 kJ/mol

reactant: C[C@@H](F)[C@H](C)C1(CN)CC1
product: C/C=C(/C)C1(CN)CC1.F
barrier: 258 ± 3 kJ/mol
reaction energy: 60 ± 3 kJ/mol

reactant: C[C@@H](F)[C@H](C)C1(CN)CC1
product: CC/C(=C/N)[C@@H](C)[C@@H](C)F
barrier: 331 ± 9 kJ/mol
reaction energy: -39 ± 3 kJ/mol

reactant: C[C@@H](F)[C@H](C)C1(CN)CC1
product: CC[C@@]1([C@@H](C)[C@@H](C)F)CN1
barrier: 354 ± 3 kJ/mol
reaction energy: 14 ± 3 kJ/mol

reactant: C[C@@H](F)[C@H](C)C1(CN)CC1
product: C=N.C[C@H](C1CC1)[C@@H](C)F
barrier: 388 ± 9 kJ/mol
reaction energy: 99 ± 3 kJ/mol

reactant: NB[Si]12C=C1C2.O=C(F)CC=S
product: NB[Si@@]12C=C1[C@@H]2SCCC(=O)F
barrier: 69 ± 4 kJ/mol
reaction energy: -93 ± 4 kJ/mol

reactant: NB[Si]12C=C1C2.O=C(F)CC=S
product: NB[C@@](F)(CC=S)O[Si@@]12C=C1C2
barrier: 78 ± 4 kJ/mol
reaction energy: -175 ± 4 kJ/mol

reactant: NB[Si]12C=C1C2.O=C(F)CC=S
product: NB(O[C@@H](F)CC=S)[Si@@]12C=C1C2
barrier: 99 ± 4 kJ/mol
reaction energy: -155 ± 4 kJ/mol

reactant: NB[Si]12C=C1C2.O=C(F)CC=S
product: NB[Si@@]12C=C1[C@@H]2[C@](O)(F)CC=S
barrier: 143 ± 4 kJ/mol
reaction energy: -41 ± 4 kJ/mol

reactant: CC(O)(P)OP.CN(C)c1nnc(F)o1
product: CN(C)C1=NN[C@@](F)(O[C@@](C)(P)OP)O1
barrier: 172 ± 4 kJ/mol
reaction energy: -59 ± 4 kJ/mol

reactant: CC(O)(P)OP.CN(C)c1nnc(F)o1
product: CN(C)[C@@]1(PO[C@](C)(O)P)NN=C(F)O1
barrier: 183 ± 4 kJ/mol
reaction energy: -40 ± 5 kJ/mol